Loss of ketene: 12 computed examples (gas phase, electronic energies; products apart; closed-shell steps only)

reaction energy, barrier in kJ/mol
C=C(O)C(C)/C(CCl)=N/O → C=C=O.CC/C(CCl)=N/O: 72 ± 3, 387 ± 3
CC(=O)C/C=C(\C)OC(F)(F)F → C=C=O.C=CC(C)OC(F)(F)F: 118 ± 4, 307 ± 4
CC(=O)N/C=C(\C)C(=O)O → C=C=O.CC(C=N)C(=O)O: 188 ± 3, 343 ± 3
C=C(C)CC(C)=O → C=C(C)C.C=C=O: 114 ± 1, 275 ± 1
C=C(C)OC(C)=O → C=C=O.CC(C)=O: 95 ± 1, 262 ± 1
CC(=O)O/C(C)=C\F → C=C=O.CC(=O)CF: 97 ± 2, 267 ± 2
CC(=O)C/C=C(\C)S(C)(=O)=O → C/C=C(\C)S(C)(=O)=O.C=C=O: 113 ± 3, 374 ± 3
C=C/C=C(/C)CC(C)=O → C=C=O.C=CCC(=C)C: 138 ± 2, 299 ± 2
C=C(OC)OCOC → C=C=O.COCOC: 36 ± 1, 307 ± 1
C/C=C/OC(C)=O → C=C=O.CCC=O: 120 ± 1, 284 ± 1
CC(=O)N/C=C/C=C/F → C=C=O.N=CC/C=C/F: 181 ± 3, 355 ± 3
C/C=C/NC(C)=O → C=C=O.CCC=N: 163 ± 2, 346 ± 2